CC(C)CC#N with 15 partners: lowest calculated barriers found (gas phase, electronic energies; relative to separate molecules; products in contact; closed-shell steps only; from a machine-learned potential, ±0.6 kcal/mol)

| partner | products | barrier (kcal/mol) | reaction energy (kcal/mol) |
|---|---|---|---|
| methylborane | CB/N=C\CC(C)C | 4.5 | -36.6 |
| dimethylborane | CB(C)N=CCC(C)C | 9.8 | -33.8 |
| nitrone | CC(C)CC1=NCN(C)O1 | 14.9 | -22.6 |
| hydroxyborane | CC(C)C/C=N/BO | 20.7 | -26.8 |
| vinyl alcohol | CC(C)CC(=N)CC=O | 23.9 | -11.7 |
| isoprene | CC1=CCN=C(CC(C)C)C1 | 32.2 | -21.0 |
| phenol | CC(C)CC(=N)C1C=CC=CC1=O | 33.0 | +15.5 |
| N,N-dimethylvinylamine | CC(C)C=C=NC(C)N(C)C | 36.1 | +8.5 |
| aniline | CC(C)CC(=N)C1C=CC=CC1=N | 40.9 | +22.4 |
| pyridine | CC(C)CC1=N[C@H]2C=C[C@@H]1C=N2 | 43.0 | +17.9 |
| hydrogen cyanide | CC(C)C=C=NC=N | 46.3 | +19.6 |
| dimethylamine | CC(C)CC(=N)N(C)C | 47.6 | -11.9 |
| hydrogen sulfide | CC(C)CC(=N)S | 48.2 | -4.4 |
| formic acid | CC(C)C=C=NC(O)O | 48.6 | +27.9 |
| trimethylamine | CC(C)C[N+](C)(C)C.[C-]#N | 87.0 | +38.9 |